Easiest reactions found, calculated (gas phase, electronic energies; products apart; closed-shell steps only; from a machine-learned potential, ±2 kJ/mol)

product, reaction energy, barrier (kJ/mol)

Start: O=CCC(S)CCO
C=CO.OC/C=C/S	128	251
O=C/C=C/CCO.S	65	269  (loss of hydrogen sulfide)
O=C/C=C\CCO.S	71	284  (loss of hydrogen sulfide)
O/C=C/C(S)CCO	33	291  ([1,3] hydrogen shift)
CCO.O=CCC=S	95	347  (loss of ethanol)
CC(CCO)SC=O	-35	383